Computed reactions and their energies (gas phase, electronic energies; reactants and products apart; ±0.6 kcal/mol)

# C=C1CSC/C1=C/C
* C=CC1=C(C)CSC1, ΔE = -6.5 kcal/mol
* CC1CC2=C1CSC2, ΔE = 12.1 kcal/mol
* C=C(C=S)C(=C)CC, ΔE = 13.3 kcal/mol
* C=C(C)/C(C=S)=C\C, ΔE = 9.7 kcal/mol
* C=C=C1C[S+]([CH2-])C1C, ΔE = 74.5 kcal/mol

# C=C(F)N(C)CN
* C/N=C(/C)F.C=N, ΔE = 9.7 kcal/mol
* C/N=C(\C)F.C=N, ΔE = 10.7 kcal/mol
* CN1CNC1(C)F, ΔE = -0.5 kcal/mol
* C=C(N)F.C=NC, ΔE = 16.9 kcal/mol

# CN(O)/C=C\O.O=C1CC1OP
* CN(O)[C@H]1C(=O)[C@@H](OP)C[C@H]1O, ΔE = -66.6 kcal/mol
* CC(OP)C(=O)ON(C)/C=C\O, ΔE = -66.6 kcal/mol